Calculated reaction energies (electronic energies, gas phase; products apart; closed-shell steps only; machine-learned potential, ±0.6 kcal/mol)

Start: C=CB1CC(OC)=C(O)N1
  C=C[B-]12CC1(OC)C(=O)[NH2+]2   energy change +27 kcal/mol
  C=C[B-]1=NC([OH2+])=C(OC)C1   energy change +74 kcal/mol  ([1,3] hydrogen shift)
  C=CB1CC(OC)C(O)=N1   energy change +1 kcal/mol

Start: COC(=S)COC=C=O
  C=C(OC)SC(=O)C=O   energy change -16 kcal/mol  ([3,3] sigmatropic shift)
  CO/C(S)=C\OC=C=O   energy change +18 kcal/mol  ([1,3] hydrogen shift)

Start: CO[C@H](C)[C@@]1(N)CC1=O
  C=C([O-])C(=[NH2+])C(C)OC   energy change -8 kcal/mol  (ring opening)
  C=C1O[C@@]1(N)[C@@H](C)OC   energy change -2 kcal/mol  ([1,3] shift of a group)
  CO[C@H](C)[C@@]1([NH3+])C=C1[O-]   energy change +30 kcal/mol  ([1,3] hydrogen shift)

Start: C=C=C(C(C)=O)C(C)F
  C#C/C(=C(/C)O)C(C)F   energy change +8 kcal/mol  ([1,5] hydrogen shift)
  C=C=C(C=C)C(C)=O.F   energy change +14 kcal/mol  (loss of hydrogen fluoride)
  C#C/C(=C\C)C(C)=O.F   energy change +13 kcal/mol  (loss of hydrogen fluoride)
  C=C[C@]1(C(C)=O)C[C@@H]1F   energy change +2 kcal/mol
  C=CF.CC#CC(C)=O   energy change +30 kcal/mol
  C=C=C(C(=C)O)C(C)F   energy change +13 kcal/mol  ([1,3] hydrogen shift)

Start: NC1=CCNC1CS
  C=S.NC1=CNCC1   energy change +31 kcal/mol
  N[C@]12CCN[C@H]1CS2   energy change -3 kcal/mol
  CS.Nc1cc[nH]c1   energy change +3 kcal/mol  (loss of methanethiol)
  N[C@]12CCN1[C@@H]2CS   energy change +29 kcal/mol
  N[C@]12CCN1[C@H]2CS   energy change +32 kcal/mol
  C=S.NC1=CCNC1   energy change +31 kcal/mol
  C=C1NCC=C1N.S   energy change +12 kcal/mol  (loss of hydrogen sulfide)
  N/C=C/C/N=C\CS   energy change +18 kcal/mol

Start: C=C(F)N(C)C#CN
  C[N+]1=C(F)CC(N)=[C-]1   energy change +6 kcal/mol  (ring closure (ring of 5))
  CN1C(=C=N)C1(C)F   energy change +4 kcal/mol
  C=C(F)N(C)[C]C=N   energy change +13 kcal/mol  ([1,2] hydrogen shift)